Isomers, calculated energies in eV (electronic energies, gas phase; best shapes found)

isomer,energy
C=CC(=O)CC=O,0.00
C=CC(=O)C1CO1,0.97 ± 0.01
C=C/C(O)=C1/CO1,1.86 ± 0.01
[O-]C1=CC[O+]2CC12,3.17 ± 0.01

isomer,energy
CC1=C([SiH2]F)SCC1,0.00
C/C=C(/C)[C@@H]1S[Si@H]1F,0.09 ± 0.02
C=C/C(C)=C(\S)[SiH2]F,0.77 ± 0.02
C/C=C(/C)C(=S)[SiH2]F,0.81 ± 0.02
C/C=C(C)\C(S)=[SiH]/F,1.80 ± 0.02

isomer,energy
C=CC(=N)C#CC(=C)C,0.00
C=C(C)C#CC1=CCN1,0.84 ± 0.03
CC1=C=C=C2NCC2C1,2.26 ± 0.03

isomer,energy
FCSC1CCOC1,0.00
OCCC(=S)CCF,0.00
C=C(CCO)SCF,0.27 ± 0.02
CC1(SCF)CCO1,0.43 ± 0.02
C=C([CH-]CO)[SH+]CF,3.68 ± 0.02